Loss of acetone: 8 computed examples (gas phase, no zero-point energy; products apart; closed-shell steps only; machine-learned potential, ±0.6 kcal/mol)

(reaction energy; kcal/mol)
C=C(C)ONCN | CC(C)=O.N=CN | -43
CC(C)(O)C(C)(BN)C#N | CC(BN)=C=N.CC(C)=O | 31
BN=C(C)C(C)(C)O | BN=CC.CC(C)=O | 15
[BH3-]O/C(C)=[NH+]\CC(C)=O | BOC(C)=N.CC(C)=O | -6
CC(C)(O)CNSO | CC(C)=O.CNSO | 15
CC(C)(O)C(C)(BN)C#N | CC(BN)C#N.CC(C)=O | 10
C=C(O)C(Cl)C(C)(C)OC | CC(C)=O.CC/C(O)=C/Cl | -4
CC[C@H]1CC[C@@H](CC(C)=O)C1 | CC(C)=O.CCC1CC=CC1 | 22